[1,6] hydrogen shift: 10 computed examples (gas phase, no zero-point energy; closed-shell steps only)

barrier in kJ/mol
NC(=O)CC(=O)O[O-]>>N=C([O-])CC(=O)OO  12 ± 2
O=C(O)CC(=O)O[O-]>>O=C([O-])CC(=O)OO  12 ± 1
CC(=O)CC(=O)O[O-]>>C=C([O-])CC(=O)OO  98 ± 1
CS(=O)CC(=O)O[O-]>>C=S([O-])CC(=O)OO  107 ± 2
C=C(C)CC(=O)O[O-]>>C=C([CH2-])CC(=O)OO  128 ± 2
C#CCC(=O)O[O-]>>[C-]#CCC(=O)OO  162 ± 1
NC(=O)C1CNC=CN1>>N=C([O-])C1CNCC=[NH+]1  190 ± 3
C=NP/C=C/C(Cl)=C=O>>C=N/P=C\C=C(\Cl)[C]O  253 ± 3
C/C=C(\O)C=C=NC>>C=C/C(O)=C\[C]NC  266 ± 3
CC#CN/C=C\C>>C=C=[C-]/[NH+]=C\CC  274 ± 2